Computed activation energies (gas phase, no zero-point energy; relative to separate molecules)

C=C(Br)C1=NC1.OCOC1=[S+][BH2-]1

| product | barrier (kJ/mol) | kind |
|---|---|---|
| C=C(Br)C1=[N+]([BH2-]C(=S)OCO)C1 | 36 ± 4 |  |
| CC(Br)(C1=NC1)[S+]1[BH-]=C1OCO | 130 ± 9 | addition |
| OCOC1=[S+][BH-]1CC(Br)C1=NC1 | 228 ± 4 | addition |